Calculated reaction energies (electronic energies, gas phase; reactants and products apart; closed-shell steps only; ±0.8 kcal/mol)

From CC(N)=C=CO.CSC1COC1
* CS[C@@H]1CO[C@H]1/C([CH-]O)=C(\C)[NH3+], energy change +16.1 kcal/mol


From C=CC(=C)OC.C[Si](C)(Cl)CC(N)=O
* COC1=CCC(N)(C[Si](C)(C)Cl)OC1, energy change +0.2 kcal/mol
* C=C[C@@](C)(OC)[C@@H](C(N)=O)[Si](C)(C)Cl, energy change -14.7 kcal/mol


From C[Si](C)(Cl)CC1CCC1.S
* C.C[Si](S)(Cl)CC1CCC1, energy change -16.0 kcal/mol
* CCC/C=C/[Si](C)(C)Cl.S, energy change -5.4 kcal/mol